[1,4] hydrogen shift, calculated (electronic energies, gas phase; closed-shell steps only; ±0.6 kcal/mol)

reaction energy in kcal/mol
- C=C=C(F)N(O)C(N)(N)N → C=C/C(F)=[N+](\[O-])C(N)(N)N: -20.0
- CC(=S)C(=N)S → C=C([S-])C(=[NH2+])S: 15.8
- CSC(C)C(S)=C=N → CSC(C)C([S-])=C=[NH2+]: 20.4
- CC1=C(C)N(O)C1C → CC1=[N+]([O-])[C@H](C)[C@@H]1C: -8.7
- C=CBNN=C(C)C → C/C=[BH-]\N=[N+]=C(C)C: 46.0
- CC1=CC(=O)C=NC1 → C=C1C=C([O-])C=[NH+]C1: 33.8